Calculated barriers (gas phase, no zero-point energy; relative to separate molecules; closed-shell steps only)

C[CH:2](C=[CH2:1])[C:3]1([OH:4])COC1>>C/[CH:2]=C/[CH3:1].C1OC[C:3]1=[O:4]
broken C2–C3, O4–H5; formed C1–H5
barrier 1.93 ± 0.02 eV

C=CC(C)[C:1]1(O)[CH2:2][O:3][CH2:4]1>>C=CC(C)[C:1](O)=[CH2:4].[CH2:2]=[O:3]
broken C1–C2, O3–C4
barrier 3.09 ± 0.02 eV

CC(C1([OH:3])COC1)[CH:2]=[CH2:1]>>CC1C2(COC2)[O:3][CH2:1][CH2:2]1
broken O3–H4; formed C1–O3, C2–H4
barrier 3.36 ± 0.02 eV

C=CC(C)[C:1]1([OH:2])CO[CH2:3]1>>C=CC(C)[C:1]1=[CH:3]OC1.[OH2:2]
broken C1–O2, C3–H4; formed O2–H4
barrier 3.48 ± 0.02 eV

C=CC(C)[C:1]1([OH:2])CO[CH2:3]1>>C=CC(C)[C:1](CO[CH3:3])=[O:2]
broken C1–C3, O2–H4; formed C3–H4
barrier 3.51 ± 0.02 eV

C=C[CH:1](C)[C:2]1([OH:3])COC1>>C1OC[C:2]1=[O:3].C=C[CH2:1]C
broken C1–C2, O3–H4; formed C1–H4
barrier 3.94 ± 0.02 eV

CCN(C)[C:1](S[NH2:3])=[O:2]>>CCN(C)[C:1]1([OH:2])S[NH:3]1
broken N3–H4; formed C1–N3, O2–H4
barrier 2.63 ± 0.02 eV

CC[N:1](C)[C:2](=O)[S:3][NH2:4]>>CC[NH+:1](C)[C:2](=O)[NH:4][S-:3]
broken C2–S3, N4–H5; formed N1–H5, C2–N4
barrier 2.72 ± 0.02 eV

C[N:3](C(SN)=[O:4])[CH2:2][CH3:1]>>C/[N:3]=C(\SN)[OH:4].[CH2:1]=[CH2:2]
broken C1–H5, C2–N3; formed O4–H5
barrier 2.78 ± 0.03 eV

C[N:3](C(SN)=[O:4])[CH2:2][CH3:1]>>C/[N:3]=C(/SN)[OH:4].[CH2:1]=[CH2:2]
broken C1–H5, C2–N3; formed O4–H5
barrier 3.08 ± 0.02 eV

CC[N:1](C(SN)=[O:3])[CH3:2]>>CC/[N:1]=C(\SN)[O:3][CH3:2]
broken N1–C2; formed C2–O3
barrier 3.26 ± 0.02 eV

C[N:3](C(=O)SN)[CH2:2][CH3:1]>>C[NH:3]C(=O)SN.[CH2:1]=[CH2:2]
broken C1–H4, C2–N3; formed N3–H4
barrier 3.71 ± 0.02 eV

C/C=[C:2](/C=[CH2:1])[CH:3](C)[OH:4]>>CC=[C:2]=C[CH3:1].C[CH:3]=[O:4]
broken C2–C3, O4–H5; formed C1–H5
barrier 2.56 ± 0.01 eV

C=C/C(=C/[CH3:1])[CH:2](C)[OH:3]>>C=CC(C=[CH2:1])=[CH:2]C.[OH2:3]
broken C1–H4, C2–O3; formed O3–H4
barrier 2.92 ± 0.02 eV

C/C=C(\C(C)[OH:3])[CH:2]=[CH2:1]>>C/C=C1\[C@H](C)[O:3][C@@H:2]1[CH3:1]
broken O3–H4; formed C1–H4, C2–O3
barrier 3.03 ± 0.01 eV

C=C/C(=C/[CH3:1])[CH:2](O)[CH3:3]>>C=CC(C=[CH2:1])=[CH:2]O.[CH4:3]
broken C1–H4, C2–C3; formed C3–H4
barrier 3.65 ± 0.01 eV

C=C/[C:1](=C/C)[CH:2](C)[OH:3]>>C=C/[CH:1]=C/C.C[CH:2]=[O:3]
broken C1–C2, O3–H4; formed C1–H4
barrier 3.73 ± 0.01 eV

N#C[CH:1]([NH2:2])[Cl:3]>>N#C[CH:1]=[NH:2].[ClH:3]
broken C1–Cl3, N2–H4; formed Cl3–H4
barrier 1.47 ± 0.02 eV

Cl[CH:3]([C:2]#[N:1])[NH2:4]>>Cl[CH:3]=[NH:4].[NH+:1]#[C-:2]
broken C2–C3, N4–H5; formed N1–H5
barrier 2.55 ± 0.02 eV

Cl[CH:3]([C:2]#[N:1])[NH2:4]>>Cl[C:3]([CH:2]=[NH:1])=[NH:4]
broken C3–H5, N4–H6; formed N1–H6, C2–H5
barrier 3.43 ± 0.02 eV

Br[C@@]12C[C@@H]1[C@@H]2[NH2:1].N1=[C:3]2C(N1)O[CH2:2]2>>Br[C@@]12C[C@@H]1[C@@H]2[NH:1][C:3]1=NN[C@H]1O[CH3:2]
broken N1–H4, C2–C3; formed N1–C3, H4–C2
barrier 1.39 ± 0.04 eV

C[C@H]1[C@@H](N)[C@:2](P)([OH:3])[CH2:1]1>>CC(C(N)[C:2](P)=[O:3])[CH3:1]
broken C1–C2, O3–H4; formed C1–H4
barrier 3.42 ± 0.02 eV

C[C@@H:1]1C[C@](O)(P)[C@@H:2]1[NH2:3]>>C[CH2:1]CC(O)(P)[CH:2]=[NH:3]
broken C1–C2, N3–H4; formed C1–H4
barrier 3.94 ± 0.02 eV